[R]C(Cl)CC[O-] ([1,2] hydrogen shift): computed barriers for 24 substituents R (gas phase, no zero-point energy; closed-shell steps only; lowest routes found; ±0.6 kcal/mol)

R = isopropyl: CC(C)C(Cl)CC[O-] → CC(C)C(Cl)C[CH-]O

barrier relative to R = H, reaction energy (kcal/mol)
4-pyridyl: -0.3, 34.4
4-(trifluoromethyl)phenyl: -0.3, 34.5
4-chlorophenyl: -0.3, 34.7
bromo: -0.3, 32.3
H: 0.0, 31.5
silyl: 0.1, 31.6
methylthio: 0.6, 35.9
propynyl: 0.6, 32.8
difluoromethyl: 0.7, 34.6
chloro: 1.3, 32.6
acetoxy: 1.9, 35.5
isopropyl: 2.1, 36.2
methoxy: 2.4, 33.3
fluoromethyl: 3.2, 35.3
tert-butyl: 3.2, 33.2
benzyl: 3.3, 35.2
trifluoromethoxy: 3.6, 33.5
4-methylphenyl: 3.7, 38.5
phenyl: 3.8, 36.7
phenoxy: 4.1, 37.6
4-aminophenyl: 4.2, 34.8
4-cyanophenyl: 5.3, 39.8
trifluoromethyl: 7.3, 36.8
4-methoxyphenyl: 8.8, 38.8
(R = H: 57.9 kcal/mol)